Calculated reactions, lowest barriers found (gas phase, electronic energies; products apart; closed-shell steps only; machine-learned potential)

reaction, barrier, reaction energy (kcal/mol)
COCC(C=O)OC(F)(F)F >> C=O.CO/C=C\OC(F)(F)F  76.8 ± 0.8  +29.7 ± 0.8
COCC(C=O)OC(F)(F)F >> O[C@@H]1COC[C@@H]1OC(F)(F)F  80.4 ± 0.8  -11.3 ± 0.8
COCC(C=O)OC(F)(F)F >> COCC=C=O.OC(F)(F)F  83.0 ± 0.8  +10.4 ± 0.8
COCC(C=O)OC(F)(F)F >> C.O=CC(C=O)OC(F)(F)F  90.3 ± 2.1  +3.6 ± 0.8
CSCCC=O >> C=CC=O.CS  59.4 ± 0.4  +20.9 ± 0.4
CSCCC=O >> C=C.CSC=O  63.4 ± 0.4  +17.4 ± 0.4
CSCCC=O >> CSC/C=C/O  68.9 ± 0.4  +8.1 ± 0.4
CSCCC=O >> CSC/C=C\O  72.8 ± 0.4  +4.7 ± 0.4
CSCCC=O >> C=CSC.C=O  73.4 ± 0.4  +28.9 ± 0.4
CSCCC=O >> OC1CCSC1  76.7 ± 0.4  -10.0 ± 0.4
CSCCC=O >> C=COCSC  79.0 ± 2.0  +16.8 ± 0.4
CSCCC=O >> O=C1CCSC1.[H][H]  86.5 ± 0.4  +11.8 ± 0.4
O=CC(CF)C[N+](=O)[O-] >> C=C(C=O)CF.O=NO  41.3 ± 0.6  +13.2 ± 0.6
O=CC(CF)C[N+](=O)[O-] >> O=C1ON(O)CC1CF  52.4 ± 0.6  -14.2 ± 0.7
O=CC(CF)C[N+](=O)[O-] >> C=CCF.O=CON=O  61.4 ± 0.7  +15.5 ± 0.6
O=CC(CF)C[N+](=O)[O-] >> O=CC(CF)CON=O  64.7 ± 0.7  +1.8 ± 0.6
O=CC(CF)C[N+](=O)[O-] >> O=CC(/C=[N+](\[O-])O)CF  65.7 ± 0.6  +11.1 ± 0.6
O=CC(CF)C[N+](=O)[O-] >> O=CC(/C=[N+](/[O-])O)CF  70.8 ± 0.6  +15.1 ± 0.6
CC(C)CCC=O >> CC(C)C/C=C/O  70.5 ± 0.3  +7.9 ± 0.3
CC(C)CCC=O >> C=CC(C)C.C=O  77.9 ± 0.3  +31.3 ± 0.3
CC(C)CCC=O >> C[C@@H]1CC[C@@H](O)C1  78.0 ± 0.3  -5.5 ± 0.3
CC(C)CCC=O >> C=COCC(C)C  89.7 ± 0.3  +15.3 ± 0.3
CC(C)C(C=O)CS >> C=S.CC(C)/C=C/O  42.0 ± 0.6  +34.1 ± 0.6
CC(C)C(C=O)CS >> CC(C)C(C=S)CO  53.1 ± 0.6  +9.3 ± 0.6
CC(C)C(C=O)CS >> C=C(C=O)C(C)C.S  66.4 ± 0.6  +14.2 ± 0.6
CC(C)C(C=O)CS >> C=O.CC(C)/C=C/S  72.7 ± 0.6  +28.3 ± 0.6
CC(C)C(C=O)CS >> CC(C)CCSC=O  80.7 ± 0.6  -8.1 ± 0.6
CC(C)C(C=O)CS >> C=S.CC(C)CC=O  82.5 ± 0.6  +25.1 ± 0.6
CC(C)C(C=O)CS >> CC(C)C1COSC1  87.1 ± 0.6  +9.0 ± 0.6
CC(C)C(C=O)CS >> CC(C)C(S)CC=O  89.5 ± 0.6  -2.2 ± 0.6
N#CCC(C=O)CCc1ccccc1 >> O=C[C@@H]1C=C=N[C@@]2(C=CC=CC2)CC1  80.5 ± 1.0  +61.6 ± 1.0
N#CCC(C=O)CCc1ccccc1 >> N=C1C[C@@H](C=O)CC=C2C=CC=C[C@H]12  110.2 ± 2.3  +29.1 ± 1.0